Lowest calculated barriers found (gas phase, no zero-point energy; products apart; closed-shell steps only; machine-learned potential)

Reactions of CC(C)[SiH2]CCC#N
- CC(C)[SiH]1CCC=N1: barrier 76 ± 1 kcal/mol; ΔE = -14 ± 1 kcal/mol
- C=C=N.C=[SiH]C(C)C: barrier 82 ± 1 kcal/mol; ΔE = 68 ± 1 kcal/mol
- C.C=C[SiH2]CCC#N: barrier 91 ± 2 kcal/mol; ΔE = 20 ± 1 kcal/mol
- CC(C)[SiH2]CC=C=N: barrier 93 ± 1 kcal/mol; ΔE = 26 ± 1 kcal/mol
- C=C.[C-]#[N+][SiH2]C(C)C: barrier 97 ± 1 kcal/mol; ΔE = 24 ± 1 kcal/mol

Reactions of [SiH3]CCc1ccccc1
- C1=CC2[SiH2]CCC2=CC1: barrier 63 ± 1 kcal/mol; ΔE = 12 ± 1 kcal/mol
- C1=CC2C=C(C1)CC[SiH2]2: barrier 71 ± 1 kcal/mol; ΔE = 46 ± 1 kcal/mol
- C=Cc1ccccc1.[SiH4]: barrier 78 ± 1 kcal/mol; ΔE = 28 ± 1 kcal/mol
- C=C1C=CC=CC1.C=[SiH2]: barrier 82 ± 1 kcal/mol; ΔE = 73 ± 1 kcal/mol
- [SiH3]CCC1=C=CC=CC1: barrier 108 ± 1 kcal/mol; ΔE = 76 ± 1 kcal/mol

Reactions of c1ccc([SiH2]Cc2ccncc2)cc1
- C1=C[C@@H]2[C@H]3C=C4C[SiH2][C@]2(C=C1)[C@H]4C=N3: barrier 65 ± 1 kcal/mol; ΔE = 53 ± 1 kcal/mol
- C1=NC2C=C(C1)C[SiH2]c1ccccc12: barrier 79 ± 1 kcal/mol; ΔE = 35 ± 1 kcal/mol
- C1=C[C@@]23C[SiH2]C4=C[C@@H]2C=C[C@H]4[C@H]3C=N1: barrier 88 ± 1 kcal/mol; ΔE = 77 ± 1 kcal/mol

Reactions of CC(=O)O[SiH2]CCl
- CC(=O)O[SiH](C)Cl: barrier 57 ± 1 kcal/mol; ΔE = -45 ± 1 kcal/mol
- CC(=O)OC[SiH2]Cl: barrier 66 ± 1 kcal/mol; ΔE = 4 ± 1 kcal/mol
- C=C=O.O[SiH2]CCl: barrier 67 ± 1 kcal/mol; ΔE = 36 ± 1 kcal/mol
- C=C(O)O[SiH2]CCl: barrier 75 ± 1 kcal/mol; ΔE = 27 ± 1 kcal/mol
- C=[SiH]OC(C)=O.Cl: barrier 79 ± 2 kcal/mol; ΔE = 39 ± 1 kcal/mol

Reactions of [SiH3]Cc1cccs1
- C=C1SC=CC1[SiH3]: barrier 55 ± 1 kcal/mol; ΔE = 19 ± 1 kcal/mol
- C1=CC2(C[SiH2]2)SC1: barrier 64 ± 1 kcal/mol; ΔE = 32 ± 1 kcal/mol
- C1=CSC2(C1)C[SiH2]2: barrier 64 ± 1 kcal/mol; ΔE = 32 ± 1 kcal/mol
- C=C1C=CC([SiH3])S1: barrier 77 ± 1 kcal/mol; ΔE = 15 ± 1 kcal/mol
- [SiH3]C=C=C/C=C\S: barrier 95 ± 1 kcal/mol; ΔE = 46 ± 1 kcal/mol
- [SiH3]/C=C1\C=CCS1: barrier 96 ± 1 kcal/mol; ΔE = 14 ± 1 kcal/mol
- [SiH3]/C=C1/C=CCS1: barrier 97 ± 1 kcal/mol; ΔE = 14 ± 1 kcal/mol
- C[SiH2]c1cccs1: barrier 100 ± 1 kcal/mol; ΔE = -13 ± 1 kcal/mol

Reactions of C=CCC[SiH2]B(O)O
- C=CC.C=[SiH]B(O)O: barrier 60 ± 1 kcal/mol; ΔE = 38 ± 1 kcal/mol
- C=CCC[SiH3].O=BO: barrier 63 ± 1 kcal/mol; ΔE = 19 ± 1 kcal/mol
- OB(O)[SiH]1CCCC1: barrier 64 ± 1 kcal/mol; ΔE = -21 ± 1 kcal/mol
- C=CCC.OB1O[SiH2]1: barrier 66 ± 1 kcal/mol; ΔE = 25 ± 1 kcal/mol
- OB1OCCCC[SiH2]1: barrier 68 ± 1 kcal/mol; ΔE = -6 ± 1 kcal/mol

Reactions of CC(=O)NC[SiH2]CCO
- C/C(O)=N\C[SiH2]CCO: barrier 50 ± 1 kcal/mol; ΔE = 16 ± 1 kcal/mol
- C[C@@H]1NC[Si@H](CCO)O1: barrier 50 ± 1 kcal/mol; ΔE = -15 ± 1 kcal/mol
- C=C(O)NC[SiH2]CCO: barrier 71 ± 1 kcal/mol; ΔE = 30 ± 1 kcal/mol
- C=C=O.NC[SiH2]CCO: barrier 81 ± 1 kcal/mol; ΔE = 47 ± 1 kcal/mol
- C.O=C=NC[SiH2]CCO: barrier 87 ± 1 kcal/mol; ΔE = 20 ± 1 kcal/mol
- C=O.C[SiH2]CNC(C)=O: barrier 93 ± 1 kcal/mol; ΔE = 19 ± 1 kcal/mol

Reactions of CS(=O)(=O)[SiH2]Cc1ccc(C(F)(F)F)cc1
- C=S(=O)(O)[SiH2]Cc1ccc(C(F)(F)F)cc1: barrier 60 ± 1 kcal/mol; ΔE = 44 ± 1 kcal/mol
- C=S1(=O)OC2(C=CC(C(F)(F)F)=CC2)C[SiH2]1: barrier 90 ± 1 kcal/mol; ΔE = 73 ± 1 kcal/mol
- C=S1(=O)OC2CC(=CC=C2C(F)(F)F)C[SiH2]1: barrier 94 ± 1 kcal/mol; ΔE = 71 ± 1 kcal/mol

Reactions of C=CCC[SiH2]c1ccc(F)cc1
- FC1=CCC2(C=C1)CC=CC[SiH2]2: barrier 60 ± 1 kcal/mol; ΔE = 14 ± 1 kcal/mol
- C=CCC[Si@@H]1[C@@H]2C=C(F)C=C[C@@H]21: barrier 97 ± 1 kcal/mol; ΔE = 39 ± 1 kcal/mol

Reactions of [SiH3]Cc1ccccc1
- C=C1C=CC=CC1[SiH3]: barrier 60 ± 1 kcal/mol; ΔE = 30 ± 1 kcal/mol
- C1=CC2(C=CC1)C[SiH2]2: barrier 65 ± 1 kcal/mol; ΔE = 44 ± 1 kcal/mol
- C=C1C=CC([SiH3])C=C1: barrier 84 ± 1 kcal/mol; ΔE = 27 ± 1 kcal/mol
- [SiH3][C@@H]1[C@H]2C=CC=C[C@@H]12: barrier 85 ± 2 kcal/mol; ΔE = 37 ± 1 kcal/mol
- [SiH3]C=C1C=CCC=C1: barrier 99 ± 1 kcal/mol; ΔE = 27 ± 1 kcal/mol
- [SiH3]CC1=C[C@@H]2[C@@H]3[C@H]1[C@H]23: barrier 104 ± 1 kcal/mol; ΔE = 74 ± 1 kcal/mol
- [SiH3]CC1=C=CC=CC1: barrier 108 ± 1 kcal/mol; ΔE = 76 ± 1 kcal/mol
- C[SiH2]c1ccccc1: barrier 110 ± 2 kcal/mol; ΔE = -8 ± 1 kcal/mol

Reactions of C[SiH2]CN
- C[SiH-]C[NH3+]: barrier 59 ± 1 kcal/mol; ΔE = 54 ± 1 kcal/mol
- C[SiH](C)N: barrier 72 ± 1 kcal/mol; ΔE = -35 ± 1 kcal/mol
- C[SiH]1CN1.[H][H]: barrier 76 ± 1 kcal/mol; ΔE = 33 ± 1 kcal/mol
- CC[SiH2]N: barrier 78 ± 1 kcal/mol; ΔE = -22 ± 1 kcal/mol
- C.C1N[SiH2]1: barrier 82 ± 1 kcal/mol; ΔE = 29 ± 1 kcal/mol
- C=[SiH]CN.[H][H]: barrier 92 ± 1 kcal/mol; ΔE = 58 ± 1 kcal/mol

Reactions of C[SiH2]c1ccc(C(F)(F)F)cc1
- FC(F)(F)[C@H]1C=C[C@@]2(C=C1)C[SiH2]2: barrier 92 ± 1 kcal/mol; ΔE = 49 ± 1 kcal/mol
- C[Si@@H]1C2=CCC(C(F)(F)F)=C[C@@H]21: barrier 104 ± 1 kcal/mol; ΔE = 51 ± 1 kcal/mol